Isomers, calculated energies in kcal/mol (gas phase, no zero-point energy; best shapes found; machine-learned potential, ±0.5 kcal/mol)

F/C=C(Cl)/C=C/F < C#CC(F)(Cl)CF < FCC#CC(F)Cl ≈ FC=C=C(Cl)CF < FC(F)C1=C(Cl)C1 ≈ FCC1=C(Cl)C1F
0, 18, 19, 19, 28, 28

B/C=C\N=C < BCC[N+]#[C-] < BC1C=NC1
0, 2, 11